[1,3] hydrogen shift, calculated barrier and reaction energy (gas phase, electronic energies; closed-shell steps only; machine-learned potential)

(barrier, reaction energy; kcal/mol)
N=CN1NC=C(F)C(Cl)=C1O → N=C[NH+]1NC=C(F)C(Cl)=C1[O-]: 46.3 ± 0.8, 25.1 ± 0.8
N/C=C\[N+](=O)[O-] → NC=C=[N+]([O-])O: 62.3 ± 0.4, 48.4 ± 0.4
C=CSC/C(C=S)=N/C → C=CS/C=C(/C=S)NC: 62.9 ± 0.7, -6.3 ± 0.6
C=C(O)/C(C)=N/CCCN → CC(=O)/C(C)=N/CCCN: 64.5 ± 0.7, -6.4 ± 0.7
CC/C=C\N → CCCC=N: 69.9 ± 0.3, -1.7 ± 0.4
CCC(C)(C)C(C)C(=O)O → CCC(C)(C)C(C)=C(O)O: 78.0 ± 0.4, 28.5 ± 0.4